Calculated reaction energies (electronic energies, gas phase; relative to separate molecules; products apart, ions in contact; closed-shell steps only; ±0.6 kcal/mol)

{"reactant": "OC1CCON1", "reactions_kcal_mol": [{"product": "NOCCC=O", "reaction_energy": 7.8}, {"product": "C1=NOCC1.O", "reaction_energy": 2.4, "type": "loss of water"}, {"product": "C1=CNOC1.O", "reaction_energy": 18.6, "type": "loss of water"}]}
{"reactant": "NC(Cl)N(N)CSCS", "reactions_kcal_mol": [{"product": "N/C=[N+](/N)CSCS.[Cl-]", "reaction_energy": 4.2, "type": "dissociation"}, {"product": "C=S.NC(Cl)N(N)CS", "reaction_energy": 24.7}, {"product": "Cl.N[CH-]/[N+](N)=C/SCS", "reaction_energy": 40.2, "type": "loss of hydrogen chloride"}, {"product": "Cl.N[C]N(N)CSCS", "reaction_energy": 30.3, "type": "loss of hydrogen chloride"}]}
{"reactant": "C/N=c1\\ccoo1.C=CC(O)Cl", "reactions_kcal_mol": [{"product": "C=N[C@]1(CC[C@H](O)Cl)C=COO1", "reaction_energy": -17.9, "type": "addition"}]}
{"reactant": "C/C(F)=C\\CC(C)C", "reactions_kcal_mol": [{"product": "C=CC.C=CC(C)F", "reaction_energy": 27.6, "type": "loss of propene"}, {"product": "CC#CCC(C)C.F", "reaction_energy": 23.9, "type": "loss of hydrogen fluoride"}, {"product": "C[C@H]1CC[C@](C)(F)C1", "reaction_energy": -17.9}, {"product": "C[C@H](F)[C@@H]1C[C@H](C)C1", "reaction_energy": 3.9}]}
{"reactant": "C=C1CC(N)N=C1F", "reactions_kcal_mol": [{"product": "C=C(CC=N)C(=N)F", "reaction_energy": 9.3}, {"product": "CC1=C(F)N=C(N)C1", "reaction_energy": -7.4, "type": "[1,5] hydrogen shift"}, {"product": "NCC1=C(F)N=CC1", "reaction_energy": 8.5, "type": "[1,5] shift of a group"}, {"product": "C=C(C)/C(F)=N\\C=N", "reaction_energy": 13.9}, {"product": "C=C(/C=C/N)C(=N)F", "reaction_energy": 8.0}, {"product": "FC1=C2CNC(C2)N1", "reaction_energy": 59.9}]}
{"reactant": "COC1(BO)C=C1Br", "reactions_kcal_mol": [{"product": "C=O.OBC1=CC1Br", "reaction_energy": 6.3, "type": "loss of formaldehyde"}, {"product": "C=O.OBC1=C(Br)C1", "reaction_energy": 9.8, "type": "loss of formaldehyde"}]}